Calculated start, saddle point and product (gas phase, electronic energies; ±0.04 eV)

CN(F)C(=C=S)OC#N → CN(F)C#CSN=C=O ([3,3] sigmatropic shift)

12
reactant, positions in Å
C 0.7 1.7 -0.5
N 0.0 0.5 -1.0
F -1.3 1.0 -1.4
C -0.2 -0.5 -0.1
C 0.0 -1.8 -0.5
S 0.3 -3.3 -0.9
O -0.6 -0.2 1.2
C -0.8 -1.2 2.0
N -1.0 -2.0 2.7
H 0.2 2.1 0.3
H 0.7 2.4 -1.4
H 1.7 1.4 -0.3

12
transition state, 0.67 eV above the reactant
C 0.6 1.8 -0.5
N 0.0 0.7 -1.1
F -1.3 1.1 -1.4
C 0.0 -0.5 -0.5
C 0.1 -1.8 -0.6
S -0.0 -3.3 -0.1
O -0.5 -0.3 1.3
C -0.7 -1.4 1.9
N -0.8 -2.5 2.3
H 0.1 2.1 0.4
H 0.6 2.6 -1.2
H 1.7 1.5 -0.2

12
product, -0.41 eV relative to the reactant
C 0.8 1.7 -0.9
N 0.1 0.5 -1.6
F -1.2 1.0 -2.0
C 0.0 -0.6 -0.9
C -0.1 -1.6 -0.3
S -0.2 -3.0 0.6
O -1.0 -0.2 2.9
C -0.8 -1.3 2.5
N -0.7 -2.5 2.2
H 0.2 2.0 -0.1
H 0.8 2.5 -1.7
H 1.8 1.4 -0.6

Bond lengths, start to saddle to product (Å; atoms in order): C4–O7 1.42, 1.86, 3.87; S6–N9 4.03, 2.60, 1.71


CP(C)C(=S)Cc1ccc(C#N)cc1 → CP(C)/C(S)=C\c1ccc(C#N)cc1 ([1,3] hydrogen shift)

26
reactant, positions in Å
C -1.8 0.1 -0.8
C -1.0 1.3 -0.2
S -2.7 0.3 -2.2
P -1.4 -1.6 -0.1
C -1.5 -1.2 1.7
C -3.0 -2.4 -0.4
C 0.5 1.1 -0.2
C 1.2 1.3 0.9
C 2.6 1.2 0.9
C 3.2 0.8 -0.3
C 4.7 0.7 -0.3
N 5.8 0.6 -0.3
C 2.5 0.6 -1.4
C 1.1 0.7 -1.4
H -1.4 1.4 0.8
H -1.3 2.2 -0.8
H -0.6 -0.6 2.0
H -2.4 -0.7 2.0
H -1.5 -2.2 2.2
H -3.9 -1.8 0.0
H -3.0 -3.4 0.1
H -3.2 -2.6 -1.4
H 0.7 1.6 1.8
H 3.2 1.4 1.8
H 3.0 0.3 -2.3
H 0.6 0.5 -2.3

26
transition state, 2.28 eV above the reactant
C -1.8 0.1 -0.8
C -1.0 1.2 -0.3
S -3.1 0.8 -1.6
P -1.4 -1.6 -0.6
C -1.2 -1.7 1.2
C -3.1 -2.4 -0.9
C 0.5 1.1 -0.1
C 1.1 1.7 1.0
C 2.5 1.7 1.2
C 3.2 1.0 0.3
C 4.7 0.9 0.4
N 5.8 0.9 0.6
C 2.6 0.4 -0.9
C 1.3 0.5 -1.0
H -1.5 1.9 0.4
H -1.9 1.9 -1.3
H -0.3 -1.2 1.5
H -2.1 -1.4 1.7
H -1.0 -2.8 1.5
H -3.8 -1.9 -0.2
H -3.0 -3.4 -0.7
H -3.4 -2.2 -1.9
H 0.5 2.2 1.7
H 2.9 2.1 2.0
H 3.3 -0.1 -1.6
H 0.8 0.0 -1.9

26
product, 0.14 eV relative to the reactant
C -1.8 0.4 -0.8
C -0.9 1.3 -0.4
S -3.4 0.8 -1.4
P -1.4 -1.4 -1.1
C -0.9 -1.9 0.7
C -3.1 -2.2 -1.1
C 0.5 1.1 -0.0
C 1.0 1.8 1.1
C 2.4 1.7 1.4
C 3.2 0.8 0.7
C 4.6 0.7 1.1
N 5.7 0.6 1.4
C 2.7 0.1 -0.4
C 1.4 0.3 -0.8
H -1.3 2.3 -0.2
H -3.2 2.2 -1.4
H 0.0 -1.4 1.0
H -1.7 -1.5 1.4
H -0.8 -2.9 0.7
H -3.7 -1.8 -0.3
H -2.9 -3.2 -1.0
H -3.6 -1.9 -2.0
H 0.4 2.5 1.6
H 2.7 2.2 2.3
H 3.4 -0.5 -1.0
H 1.0 -0.3 -1.6

Changing bonds at start, saddle and product (Å; atoms numbered as listed): C2–H16 1.09, 1.51, 2.62; S3–H16 2.71, 1.66, 1.34